Easiest reactions found, calculated (gas phase, no zero-point energy; products apart; closed-shell steps only)

CC1POCC1(C)C

| product | reaction energy (kcal/mol) | barrier (kcal/mol) | kind |
|---|---|---|---|
| CC(P=O)C(C)(C)C | 1.5 ± 0.6 | 60.7 ± 2.1 |  |
| C=CC(C)(C)COP | 23.1 ± 0.6 | 71.7 ± 0.6 |  |
| CC(=P)C(C)(C)CO | 26.1 ± 0.6 | 75.7 ± 0.6 |  |
| C.CC1(C)C=POC1 | 13.5 ± 0.6 | 88.3 ± 2.1 | loss of methane |
| CC(P)C(C)(C)C=O | 18.7 ± 0.6 | 89.0 ± 0.6 |  |